Calculated start, saddle point and product (electronic energies, gas phase; machine-learned potential, ±0.03 eV)

C=C(N)C1(CBr)CCOC1 → CC(=N)C1(CBr)CCOC1 ([1,3] hydrogen shift)

22
reactant, positions in Å
C 1.009 -1.785 -1.249
C -0.043 -1.314 -0.563
N -1.164 -2.094 -0.289
C -0.142 0.136 -0.143
C -0.731 1.012 -1.249
Br -2.583 0.631 -1.713
C 1.224 0.765 0.217
C 0.897 1.750 1.353
O -0.506 1.657 1.587
C -0.895 0.365 1.173
H 1.050 -2.815 -1.573
H 1.829 -1.140 -1.521
H -1.658 -1.885 0.561
H -1.027 -3.083 -0.415
H -0.167 0.885 -2.169
H -0.729 2.054 -0.943
H 1.678 1.259 -0.641
H 1.906 -0.011 0.555
H 1.440 1.482 2.263
H 1.119 2.786 1.109
H -1.977 0.358 1.069
H -0.588 -0.388 1.912

22
transition state, 2.69 eV above the reactant
C 0.696 -1.869 -1.534
C -0.175 -1.253 -0.567
N -1.046 -2.177 -0.229
C -0.186 0.161 -0.074
C -0.664 1.085 -1.194
Br -2.498 0.756 -1.745
C 1.209 0.652 0.364
C 0.900 1.708 1.439
O -0.510 1.660 1.674
C -0.974 0.408 1.212
H 1.427 -2.511 -1.047
H 1.126 -1.279 -2.339
H -1.552 -2.132 0.656
H -0.441 -2.841 -1.141
H -0.058 0.958 -2.086
H -0.635 2.118 -0.860
H 1.780 1.051 -0.472
H 1.772 -0.183 0.779
H 1.437 1.498 2.365
H 1.140 2.721 1.122
H -2.050 0.475 1.064
H -0.754 -0.382 1.942

22
product, -0.25 eV relative to the reactant
C 0.480 -1.733 -1.669
C -0.321 -1.344 -0.459
N -1.012 -2.244 0.119
C -0.229 0.111 -0.034
C -0.586 1.048 -1.183
Br -2.362 0.713 -1.904
C 1.207 0.482 0.429
C 0.977 1.432 1.620
O -0.422 1.685 1.666
C -1.034 0.495 1.208
H 1.500 -1.352 -1.613
H 0.020 -1.318 -2.566
H -1.541 -1.865 0.903
H 0.495 -2.815 -1.756
H 0.095 0.940 -2.020
H -0.591 2.079 -0.838
H 1.776 0.955 -0.370
H 1.747 -0.411 0.739
H 1.296 0.963 2.554
H 1.483 2.388 1.518
H -2.081 0.701 1.007
H -0.953 -0.286 1.975

Changing bonds at start, saddle and product (Å; atoms numbered as listed): N3–H14 1.01, 1.28, 2.47; C1–H14 2.56, 1.55, 1.09